Computed reactant, transition state and product (electronic energies, gas phase; ±0.6 kcal/mol)

C=CCO/C=C/C(F)F → C=CCC(C=O)C(F)F ([3,3] sigmatropic shift)

Start (Å)
C 1.2 1.6 0.4
C 0.5 0.5 0.5
O -0.6 0.4 1.2
C -1.3 -0.9 1.1
C -2.0 -1.0 -0.2
C -1.7 -2.0 -1.1
C 2.4 1.8 -0.4
F 2.6 0.6 -1.1
F 2.3 2.8 -1.3
H 0.9 2.5 1.0
H 0.8 -0.4 -0.1
H -0.6 -1.7 1.2
H -2.0 -0.9 1.9
H -2.7 -0.2 -0.5
H -2.3 -2.1 -2.0
H -1.0 -2.8 -0.8
H 3.3 1.9 0.2

Saddle point (Å), 29.6 kcal/mol above the start
C 0.7 0.9 -0.0
C 0.8 0.0 1.1
O -0.1 -0.0 2.0
C -1.5 -1.1 1.3
C -1.8 -0.4 0.1
C -0.9 -0.4 -1.0
C 1.8 1.0 -1.0
F 2.4 -0.2 -1.2
F 1.2 1.4 -2.2
H -0.0 1.7 0.0
H 1.6 -0.7 1.1
H -0.9 -2.0 1.2
H -2.2 -1.1 2.1
H -2.6 0.4 0.1
H -1.0 0.2 -1.8
H -0.2 -1.3 -1.1
H 2.5 1.8 -0.8

Product (Å), -17.6 kcal/mol from the start
C 0.4 0.8 -0.1
C 0.9 0.4 1.3
O 1.3 1.2 2.1
C -1.9 -1.8 0.7
C -1.7 -0.6 0.1
C -0.4 -0.3 -0.7
C 1.6 1.2 -0.9
F 2.4 0.2 -1.1
F 1.1 1.7 -2.1
H -0.2 1.7 0.1
H 0.9 -0.7 1.5
H -1.2 -2.6 0.5
H -2.8 -1.9 1.2
H -2.4 0.2 0.2
H -0.7 0.0 -1.7
H 0.2 -1.2 -0.8
H 2.2 2.0 -0.4

Bond lengths, start to saddle to product (Å; atoms in order): O3–C4 1.43, 1.91, 4.63; C1–C6 4.89, 2.26, 1.53